Loss of ethane, calculated barrier and reaction energy (gas phase, electronic energies; products apart; closed-shell steps only)

(barrier, reaction energy; eV)
- CCC[B-](Cl)(C=[NH2+])CC → CC.CCCB(Cl)C=N: 2.04 ± 0.03, 0.54 ± 0.03
- CC[SiH2]OCS → C1O[SiH2]S1.CC: 2.31 ± 0.02, 0.16 ± 0.02
- CCC(P)[SiH2]CO → CC.OC[SiH2]C=P: 3.59 ± 0.09, 0.80 ± 0.02
- CCC(=C=C=O)NC → CC.CN=C=C=C=O: 4.02 ± 0.02, 0.92 ± 0.03
- CCC(C)(NC)OCBr → C/N=C(\C)OCBr.CC: 4.25 ± 0.03, 0.48 ± 0.03
- CCC(N)(CCCO)ON → CC.N=C(CCCO)ON: 4.28 ± 0.03, 0.50 ± 0.03
- CC[C@]1([C@H](C)S)CCCS1 → C/C(S)=C1\CCCS1.CC: 4.91 ± 0.03, 0.73 ± 0.03